Calculated reactions and barriers (electronic energies, gas phase; products apart; closed-shell steps only; machine-learned potential)

NC(=O)CO[CH2:1][O:2][CH2:3][O:4]c1cc[cH:5]cc1 → NC(=O)CO[CH2:1][CH:5]1C=CC(=[O:4])C=C1.[O:2]=[CH2:3] (loss of formaldehyde): broken C1–O2, C3–O4; formed C1–C5; barrier 73 ± 1 kcal/mol   energy change +28 ± 1 kcal/mol

NC(=O)[CH2:1][O:2][CH2:3]OCOc1ccccc1 → NC(=O)[CH3:1].c1ccc(OCO[CH:3]=[O:2])cc1 (fragmentation): broken C1–O2, C3–H4; formed C1–H4; barrier 101 ± 2 kcal/mol   energy change -8 ± 1 kcal/mol

---

CC(C)C(/[CH:1]=C/C#[CH:4])[CH:2]=[O:3] → CC(C)[C@H]1[C@@H:1]2C=C=[CH:4][O:3][C@H:2]12 (rearrangement): formed C1–C2, O3–C4; barrier 62 ± 1 kcal/mol   energy change +35 ± 1 kcal/mol

C[CH:3](C)C(C=O)/[CH:1]=C/C#[CH:2] → C[C:3]1(C)[C@H](C=O)[C@@H:1]1C=C=[CH2:2] (rearrangement): broken C3–H4; formed C1–C3, C2–H4; barrier 81 ± 1 kcal/mol   energy change +5 ± 1 kcal/mol

CC(C)C(C=O)/[CH:1]=C/C#[CH:2] → CC(C)C(C=O)[CH:1]1C=C=[CH:2]1 (ring closure (ring of 4)): formed C1–C2; barrier 92 ± 2 kcal/mol   energy change +71 ± 2 kcal/mol